Lowest calculated barriers found (gas phase, electronic energies; closed-shell steps only; from a machine-learned potential, ±0.03 eV)

Reactions of C[C@H]1C[C@@](C)(F)[C@@H](N)O1
→ C[C@H](O)C[C@@](C)(F)C=N: barrier 2.66 eV; ΔE +0.49 eV

* * *

Reactions of CC1=CCC(Cl)C(=O)N1
→ CC1=CCC(Cl)C(O)=N1: barrier 2.07 eV; ΔE +0.51 eV
→ CC1=[NH+]C([O-])=C(Cl)CC1: barrier 2.67 eV; ΔE +1.63 eV
→ CC(=N)/C=C\C(Cl)C=O: barrier 3.01 eV; ΔE +1.55 eV
→ CC1=CCC(Cl)=C(O)N1: barrier 3.05 eV; ΔE +0.77 eV
→ C=C/C(C)=[NH+]\C([O-])=C\Cl: barrier 3.16 eV; ΔE +2.62 eV
→ CC1=NC(=O)C(Cl)CC1: barrier 3.60 eV; ΔE +0.36 eV
→ C/C(=C/CCCl)N=C=O: barrier 4.63 eV; ΔE +0.56 eV